[1,3] hydrogen shift, calculated (electronic energies, gas phase; closed-shell steps only; ±0.6 kcal/mol)

barrier, reaction energy in kcal/mol
C=C=C(P)N(C)CCC → C=CC(=P)N(C)CCC: 39.0, -20.5
CC(=O)NN1CC1 → C=C(O)NN1CC1: 67.4, 21.6
CC(=O)C(CN)CBr → C=C(O)C(CN)CBr: 70.0, 12.3
CC(=O)C1CPC1 → CC(O)=C1CPC1: 71.9, 10.2
C=C/C=N/SCOC → C=C=CNSCOC: 73.2, 23.0
CCOC1=CC(F)CNC1 → CC[OH+]C1=CC(F)CN[CH-]1: 87.4, 81.9